Computed reactant, transition state and product (gas phase, electronic energies; ±0.6 kcal/mol)

O=C=C(Cl)[C@@]12C[C@@H]1O2 → C=C(C=O)C(Cl)=C=O

Start (Å)
O -0.64 -3.25 0.01
C -0.14 -2.24 -0.27
C 0.44 -1.09 -0.55
Cl 2.01 -1.15 -1.30
C -0.22 0.16 -0.31
C -0.77 0.93 0.87
C 0.20 1.51 -0.10
O -0.54 1.18 -1.30
H -0.37 0.65 1.84
H -1.80 1.26 0.83
H 1.17 1.98 -0.10

Saddle point (Å), 13.3 kcal/mol above the start
O -0.29 -2.84 1.43
C -0.03 -2.14 0.55
C 0.32 -1.28 -0.41
Cl 0.81 -1.93 -1.93
C 0.23 0.08 -0.14
C 0.01 1.12 0.86
C -0.15 1.41 -0.64
O -1.32 0.96 -1.06
H 0.93 1.50 1.28
H -0.87 1.12 1.50
H 0.48 2.11 -1.18

Product (Å), -53.8 kcal/mol from the start
O -1.49 -2.38 1.42
C -0.87 -1.80 0.64
C -0.19 -1.12 -0.27
Cl 0.28 -1.97 -1.70
C 0.20 0.27 -0.04
C 0.72 0.71 1.12
C -0.06 1.27 -1.11
O -0.68 1.05 -2.11
H 0.92 1.76 1.26
H 0.93 0.04 1.94
H 0.37 2.27 -0.90

Bond lengths, start to saddle to product (Å; atoms in order): C5–O8 1.46, 2.01, 2.38; C6–C7 1.49, 1.54, 2.42